Easiest reactions found, calculated (gas phase, electronic energies; reactants and products apart; closed-shell steps only; from a machine-learned potential)

**C[C@@H]1CC[C@@H](CO)N1N**
  CC1=NC(CO)CC1.N   barrier 60.5 ± 2.1 kcal/mol; ΔE = -20.0 ± 0.6 kcal/mol  (loss of ammonia)
  C=C1CCC(C)N1N.O   barrier 75.3 ± 0.7 kcal/mol; ΔE = +3.0 ± 0.6 kcal/mol  (loss of water)

**CCC(=O)C(=C=O)N=O**
  CCC(=O)C1=NOC1=O   barrier 8.3 ± 0.7 kcal/mol; ΔE = -7.8 ± 0.6 kcal/mol  (ring closure (ring of 4))
  C/C=C1/OC(=O)/C1=N/O   barrier 39.1 ± 0.7 kcal/mol; ΔE = -5.2 ± 0.6 kcal/mol
  CC1O/C1=C(/C=O)N=O   barrier 59.5 ± 0.8 kcal/mol; ΔE = +32.7 ± 0.6 kcal/mol
  O=C1CCC(=O)C1=NO   barrier 71.7 ± 0.6 kcal/mol; ΔE = -26.1 ± 0.6 kcal/mol
  C/C=C(\O)C(=C=O)N=O   barrier 71.9 ± 0.6 kcal/mol; ΔE = +9.9 ± 0.6 kcal/mol  ([1,3] hydrogen shift)
  O=NC1C(=O)CCC1=O   barrier 72.1 ± 0.6 kcal/mol; ΔE = -7.8 ± 0.6 kcal/mol
  O=NC1=C(O)CCC1=O   barrier 75.2 ± 0.6 kcal/mol; ΔE = -18.7 ± 2.1 kcal/mol

**O=C=C(O)C=O.OC1=C2ON2SO1**
  O=C[C@@H](O)C(=O)[C@]12ON1SOC2=O   barrier -7.8 ± 0.9 kcal/mol; ΔE = -87.8 ± 0.9 kcal/mol  (addition)

**C=[N+]=[N-].Fc1ccc(CCBr)cc1**
  FC1=C[C@@H]2N=NC[C@]2(CCBr)C=C1   barrier 27.6 ± 0.9 kcal/mol; ΔE = -2.8 ± 0.9 kcal/mol  ([3+2] cycloaddition)
  FC1=C[C@@H]2CN=N[C@]2(CCBr)C=C1   barrier 28.8 ± 0.9 kcal/mol; ΔE = -4.3 ± 0.9 kcal/mol  ([3+2] cycloaddition)
  [N-]=[N+](Br)CCCc1ccc(F)cc1   barrier 52.2 ± 0.9 kcal/mol; ΔE = -14.1 ± 0.9 kcal/mol
  C=[NH+][N-]C1C=C(F)C=C/C1=C/CBr   barrier 58.3 ± 0.9 kcal/mol; ΔE = +34.5 ± 1.0 kcal/mol  (addition)